Computed reactions and barriers (electronic energies, gas phase; ±0.6 kcal/mol)

reactant: C/[C:1](OCC(=O)Cl)=[O+]\[BH3-:2]
product: C[CH:1](OCC(=O)Cl)O[BH2:2]
bonds: broken B2–H3; formed C1–H3
barrier: 14.7 kcal/mol
reaction energy: -23.2 kcal/mol